Calculated reaction energies (electronic energies, gas phase; reactants and products apart; from a machine-learned potential, ±3 kJ/mol)

From C=C(C)C1CN1.O=CO
  C/C(=C/CN)COC=O   energy change -104 kJ/mol
  CC(C)(OC=O)C1CN1   energy change -70 kJ/mol
  C=C(CC(O)O)C1CN1   energy change -11 kJ/mol
  C/C(CC(O)O)=C1/CN1   energy change +22 kJ/mol
  C/C(COCO)=C1/CN1   energy change +78 kJ/mol
  CC1=CNCC(O)OC1   energy change -75 kJ/mol

From C=NC(C)S.NOC1=CCS1
  C/C(S)=N/C[C@H]1CS[C@@H]1ON   energy change -144 kJ/mol

From C1=CCC=C1.CN(C)C1CN1
  CN(C)[C@]1([C@H]2C=CCC2)CN1   energy change -84 kJ/mol
  CN(C)[C@]1([C@@H]2C=CCC2)CN1   energy change -86 kJ/mol
  CN(C)[C@H]1CN1[C@@H]1C=CCC1   energy change -66 kJ/mol
  CN(C[C@H]1C=CCC1)[C@@H]1CN1   energy change -82 kJ/mol

From CN1OCC1(C)O
  CNOCC(C)=O   energy change -38 kJ/mol
  C/N=C(\C)O.C=O   energy change -128 kJ/mol
  C/N=C(/C)O.C=O   energy change -122 kJ/mol
  C=C1CON1C.O   energy change +89 kJ/mol